[R]CN=C=S with fluoride (addition): calculated barriers for 16 substituents R (gas phase, electronic energies; relative to the pair in contact; lowest routes found; machine-learned potential)

R = 4-chlorophenyl: S=C=NCc1ccc(Cl)cc1.[F-] → F/C([S-])=N\Cc1ccc(Cl)cc1

barrier, kJ/mol
FCN=C=S.[F-] → FC/N=C(\F)[S-]: 12 ± 2
S=C=NCCl.[F-] → F/C([S-])=N\CCl: 20 ± 2
NCN=C=S.[F-] → NC/N=C(\F)[S-]: 21 ± 2
FCCN=C=S.[F-] → FCC/N=C(\F)[S-]: 21 ± 2
S=C=NCC1CO1.[F-] → F/C([S-])=N\CC1CO1: 24 ± 2
N#CCCN=C=S.[F-] → N#CCC/N=C(\F)[S-]: 26 ± 2
COc1ccc(CN=C=S)cc1.[F-] → COc1ccc(C/N=C(\F)[S-])cc1: 29 ± 4
CN=C=S.[F-] → C/N=C(\F)[S-]: 33 ± 2
S=C=NCC1CC1.[F-] → F/C([S-])=N\CC1CC1: 35 ± 2
S=C=NCC1CCC1.[F-] → F/C([S-])=N\CC1CCC1: 37 ± 3
CCCN=C=S.[F-] → CCC/N=C(\F)[S-]: 37 ± 2
CC(C)CN=C=S.[F-] → CC(C)C/N=C(\F)[S-]: 39 ± 2
S=C=NCc1ccc(Cl)cc1.[F-] → F/C([S-])=N\Cc1ccc(Cl)cc1: 46 ± 4
C=C(C)CN=C=S.[F-] → C=C(C)C/N=C(\F)[S-]: 47 ± 2
Fc1ccc(CN=C=S)cc1.[F-] → F/C([S-])=N\Cc1ccc(F)cc1: 47 ± 4
OCCCN=C=S.[F-] → OCCC/N=C(\F)[S-]: 49 ± 3